Calculated reaction path (electronic energies, gas phase; from a machine-learned potential, ±1.4 kJ/mol)

O=C=C1OCC1C=O → O=C1OCC2=C1OC2

12
reactant, positions in Å
O -0.02 -1.26 -3.04
C -0.11 -0.61 -2.08
C -0.14 0.19 -1.03
O -1.13 1.14 -0.70
C -0.64 1.15 0.67
C 0.52 0.20 0.31
C 0.60 -1.09 1.08
O 0.52 -2.18 0.57
H -0.37 2.16 0.98
H -1.38 0.73 1.35
H 1.50 0.69 0.35
H 0.76 -0.98 2.17

12
transition state, 205 kJ/mol above the reactant
O -0.21 -1.74 -2.38
C -0.01 -1.08 -1.41
C -0.13 0.20 -0.86
O -0.98 1.34 -0.89
C -0.76 1.46 0.55
C 0.19 0.26 0.49
C 0.73 -1.01 0.87
O 0.78 -1.76 -0.21
H -0.33 2.42 0.82
H -1.67 1.24 1.10
H 1.45 0.21 0.73
H 1.03 -1.39 1.83

12
product, -48 kJ/mol relative to the reactant
O -0.02 -1.57 -2.44
C 0.12 -1.07 -1.37
C -0.42 0.14 -0.72
O -1.23 1.24 -0.85
C -0.83 1.55 0.55
C 0.03 0.29 0.51
C 0.95 -0.83 0.85
O 0.94 -1.60 -0.38
H -0.30 2.50 0.59
H -1.70 1.53 1.20
H 1.97 -0.53 1.04
H 0.60 -1.48 1.65

Changing bonds at start, saddle and product (Å; atoms numbered as listed): C6-H11 1.09, 1.28, 2.18; C2-O8 3.14, 1.59, 1.38; C7-H11 2.12, 1.42, 1.09